Lowest calculated barriers found (gas phase, electronic energies; products apart; closed-shell steps only; from a machine-learned potential)

reactant: O=CCC(CS)c1cccs1
product: O=CC[C@@H]1CS[C@@]12CC=CS2
barrier: 60 ± 2 kcal/mol
reaction energy: +18 ± 1 kcal/mol

reactant: O=CCC(CS)c1cccs1
product: O[C@@H]1CC(CS)=C2SC=C[C@@H]21
barrier: 67 ± 1 kcal/mol
reaction energy: +13 ± 1 kcal/mol

reactant: O=CCC(CS)c1cccs1
product: O=CCC1CS[S+]2[CH-]CC=C12
barrier: 67 ± 1 kcal/mol
reaction energy: +43 ± 1 kcal/mol

reactant: O=CCC(CS)c1cccs1
product: O=C/C=C\CS.c1ccsc1
barrier: 72 ± 2 kcal/mol
reaction energy: +25 ± 1 kcal/mol

reactant: O=CCC(CS)c1cccs1
product: CC(CSC=O)c1cccs1
barrier: 75 ± 1 kcal/mol
reaction energy: -7 ± 1 kcal/mol

reactant: O=CCC(CS)c1cccs1
product: SC[C@@H]1C=CO[C@]12CC=CS2
barrier: 76 ± 1 kcal/mol
reaction energy: +19 ± 1 kcal/mol

reactant: O=CCC(CS)c1cccs1
product: C=C(CS)c1cccs1.C=O
barrier: 79 ± 1 kcal/mol
reaction energy: +29 ± 1 kcal/mol

reactant: O=CCC(CS)c1cccs1
product: C=S.O=CCCc1cccs1
barrier: 83 ± 1 kcal/mol
reaction energy: +28 ± 1 kcal/mol

reactant: O=CCC(CS)c1cccs1
product: O/C=C\C(CS)c1cccs1
barrier: 92 ± 1 kcal/mol
reaction energy: +8 ± 1 kcal/mol

reactant: C#CC(CC=O)Cc1ccc(F)cc1
product: C=C=CCc1ccc(F)cc1.C=C=O
barrier: 67 ± 1 kcal/mol
reaction energy: +20 ± 1 kcal/mol

reactant: C#CC(CC=O)Cc1ccc(F)cc1
product: O=CC[C@@H]1C#C[C@H]2C=C(CC=C2F)C1
barrier: 109 ± 1 kcal/mol
reaction energy: +65 ± 1 kcal/mol